Computed activation energies (gas phase, electronic energies; closed-shell steps only; ±0.03 eV)

CNC1(CP)CC1=N

| product | barrier (eV) |
|---|---|
| C=C([NH-])/C(CP)=[NH+]/C | 0.67 |
| C=P.CNC1=C(N)C1 | 2.27 |
| CNC(C)(C#N)CP | 3.18 |

CC/N=C/C(=O)SC

| product | barrier (eV) |
|---|---|
| CC/N=C/C(=S)OC | 2.84 |
| CCN=C=C(O)SC | 3.05 |
| CCN=C=C=O.CS | 3.27 |
| C/C=N\C=C(/O)SC | 3.58 |
| C/C=N/C=C(/O)SC | 4.02 |
| C/C=N\C=C(\O)SC | 4.08 |